Isomers by computed energy, kJ/mol (electronic energies, gas phase; best shapes found; machine-learned potential)

N#CC1CCCC1  0
C=C(C#N)CCC  58 ± 2
C=C1[C]NC(C)C1  207 ± 2

CC1=C(S)CC(=O)CO1  0
CC1OCC(=O)CC1=S  3 ± 3
CC(=O)C1(S)CC(=O)C1  10 ± 3
CC1=C(S)C=C(O)CO1  29 ± 3
C=C1OC[C@@]2(O)C[C@@]12S  90 ± 3
CC1=C([S-])CC(=[OH+])CO1  165 ± 3
CC1=[O+]CC(=O)CC1[S-]  170 ± 3

CC/N=C/CC=P  0
C/C=N\C(C)C=P  4 ± 2
C/C=N\CCC=P  10 ± 2
C/C=N\[C@@H]1C[C@H]1P  27 ± 2

C1=C[C@@H]2CCN[C@@H]2O1  0
O=CCC1C=NCC1  5 ± 2
O=CCC1=CNCC1  25 ± 2
O=C/C=C1/CCNC1  29 ± 2
C1=C\O/C=N\CCC/1  62 ± 2
C1=C[C@@H]2[CH-]C[NH2+][C@@H]2O1  305 ± 3

C=N/C(C=O)=C\[SiH3]  0
C=N/C(C=O)=C/[SiH3]  0
C=NC1=COC1[SiH3]  117 ± 2
C/N=C1/[C@@H]2O[C@H]1[SiH2]2  177 ± 2
C=N[C@@]12CO[C@@H]1[SiH2]2  179 ± 2
C=N[C@@H]1C=[O+][C@H]1[SiH2-]  350 ± 9

C=C1SCNN=C1NC  0
C=NC1=C(C)SCNN1  26 ± 3
C=C1SCNN/C1=N/C  27 ± 3